Calculated reaction energies (gas phase, no zero-point energy; products apart; closed-shell steps only; ±0.9 kcal/mol)

Start: O=C(O)CBCCc1ccccc1

| product | reaction energy (kcal/mol) | kind |
|---|---|---|
| CBCCc1ccccc1.O=C=O | -4 | loss of carbon dioxide |